Loss of methanol, calculated (gas phase, no zero-point energy; products apart; closed-shell steps only; from a machine-learned potential, ±3 kJ/mol)

(reaction energy, barrier; kJ/mol)
CO[C@@](C)(O)[C@@H](C)C#N | CC(=O)C(C)C#N.CO | 50 | 179
COC1(SN)CCC1 | CO.NSC1=CCC1 | 99 | 325
CC[C@@](Cl)(OC)[C@@](O)(F)NO | C/C=C(\Cl)C(O)(F)NO.CO | 75 | 320
COC1(N)CCSC1 | CO.NC1=CCSC1 | 73 | 255
CO[C@@]1(O)CN[C@H](C)S1 | CC1NCC(=O)S1.CO | 10 | 173
COC1(N)CCSC1 | CO.NC1=CSCC1 | 74 | 247